Calculated reactions (gas phase, no zero-point energy; relative to separate molecules; closed-shell steps only)

reactant: COC(C=[CH2:4])=[CH2:3].C[C:1](F)=[O:2]
product: COC1=C[CH2:4][O:2][C:1](C)(F)[CH2:3]1
bonds: formed C1–C3, O2–C4
reaction energy: -15.9 ± 0.7 kcal/mol
barrier: 29.3 ± 0.7 kcal/mol

reactant: COC(C=[CH2:4])=[CH2:3].C[C:1](F)=[O:2]
product: COC1=C[CH2:4][C:1](C)(F)[O:2][CH2:3]1
bonds: formed C1–C4, O2–C3
reaction energy: -14.9 ± 0.7 kcal/mol
barrier: 37.2 ± 0.7 kcal/mol

reactant: C=C(OC)[CH:3]=[CH2:4].FC([CH3:1])=[O:2]
product: C=C(OC)[CH:3]([O:2]C(F)=[CH2:1])[CH3:4]
bonds: broken C1–H5; formed O2–C3, H5–C4
reaction energy: 10.8 ± 0.7 kcal/mol
barrier: 44.5 ± 0.7 kcal/mol

reactant: C=C(OC)[CH:3]=[CH2:4].FC([CH3:1])=[O:2]
product: C=C(OC)[CH2:3][CH2:4][O:2]C(F)=[CH2:1]
bonds: broken C1–H5; formed O2–C4, H5–C3
reaction energy: 13.3 ± 0.7 kcal/mol
barrier: 50.9 ± 0.7 kcal/mol

reactant: C=CC(OC)=[CH2:3].C[C:1](F)=[O:2]
product: C=C/C(OC)=[CH:3]\[C:1](C)(F)[OH:2]
bonds: broken C3–H4; formed C1–C3, O2–H4
reaction energy: -2.5 ± 0.7 kcal/mol
barrier: 61.6 ± 0.7 kcal/mol

reactant: C=C(OC)[CH:3]=C.C[C:1](F)=[O:2]
product: C=C(OC)[C:3](=C)[C:1](C)(F)[OH:2]
bonds: broken C3–H4; formed C1–C3, O2–H4
reaction energy: -3.5 ± 0.7 kcal/mol
barrier: 78.9 ± 0.7 kcal/mol


reactant: C=C[C:4](OC)=[CH2:3].FC([CH2:1]C1CC1)=[O:2]
product: C=C[C:4](OC)([O:2]/C(F)=[CH:1]\C1CC1)[CH3:3]
bonds: broken C1–H5; formed O2–C4, H5–C3
reaction energy: 10.7 ± 0.9 kcal/mol
barrier: 42.0 ± 0.9 kcal/mol


reactant: CC(C)[CH2:1]C(=O)F.COC(C=[CH2:3])=[CH2:2]
product: CO/C(=C/[CH3:3])[CH2:2][CH:1](C(=O)F)C(C)C
bonds: broken C1–H4; formed C1–C2, H4–C3
reaction energy: -21.1 ± 0.9 kcal/mol
barrier: 56.0 ± 2.2 kcal/mol

reactant: C=C(OC)[CH:2]=[CH2:3].CC(CC(=O)F)[CH3:1]
product: C=C(OC)[C@H:2]([CH2:1][C@H](C)CC(=O)F)[CH3:3]
bonds: broken C1–H4; formed C1–C2, H4–C3
reaction energy: -21.7 ± 0.9 kcal/mol
barrier: 96.0 ± 0.9 kcal/mol